Lowest calculated barriers found (electronic energies, gas phase; reactants and products apart)

CC1=CN(C)NCC1S
1. C/N=C/C(C)=C/S.C=N; Ea = 43.4 ± 0.7 kcal/mol   reaction energy 14.7 ± 0.6 kcal/mol  (retro-[4+2] cycloaddition)
2. C=C(S)/C(C)=C\N(C)N; Ea = 68.3 ± 0.7 kcal/mol   reaction energy 17.0 ± 0.6 kcal/mol
3. C/N=C/C(C)=C(/S)CN; Ea = 68.4 ± 2.1 kcal/mol   reaction energy -9.3 ± 0.6 kcal/mol
4. C/N=C\[C@@H](C)[C@@H](S)C=N; Ea = 76.6 ± 0.6 kcal/mol   reaction energy -4.4 ± 0.7 kcal/mol
CSC(=S)C1(F)CO1
1. C=[O+]/C(F)=C(/[S-])SC; Ea = 48.3 ± 2.1 kcal/mol   reaction energy 41.8 ± 2.1 kcal/mol  (ring opening)
2. CSC(=S)C(=O)CF; Ea = 63.8 ± 0.6 kcal/mol   reaction energy -17.3 ± 0.6 kcal/mol
3. CS[C@@]12OC[C@]1(F)S2; Ea = 67.3 ± 0.6 kcal/mol   reaction energy 16.8 ± 0.6 kcal/mol
4. OC1(F)CCSC1=S; Ea = 87.0 ± 2.1 kcal/mol   reaction energy -40.7 ± 0.6 kcal/mol
C/C(=C\N)PO.N[C@@H]1N[C@H](O)O1
1. C[C@@H](PO)[C@@H](N)N[C@@H]1N[C@H](O)O1; Ea = 54.8 ± 0.9 kcal/mol   reaction energy -13.8 ± 0.8 kcal/mol  (addition)